Calculated relative energies of isomers, kJ/mol (electronic energies, gas phase; best shapes found; ±3 kJ/mol)

C/N=C(\C)C(F)NC=O < C=N[C@@]1(C)OCN[C@@H]1F < C/N=C(/C)OC/N=C\F < C=N[C@H](F)[C@](C)(O)N=C
0, 63, 96, 108

---

O=C1CCSS/C(=N\O)C1 < O/N=C1/CC(O)=CCSS1 < ONC(=S)C/C(O)=C\C=S < C/C(=N/O)SSCC=C=O < O=N[C@@]12C[C@]1(O)CCSS2 < O=NC(=S)C/C(O)=C\CS
0, 45, 71, 90, 161, 220